Lowest calculated barriers found (gas phase, no zero-point energy; reactants and products apart; ±0.7 kcal/mol)

# CC(Br)NN.O=C=C(O)F
- CC(Br)NN.O=CC(=O)F: barrier 15.2 kcal/mol; energy change -37.0 kcal/mol  (hydrogen shift, carried by another molecule)